Computed reactions, easiest found (gas phase, no zero-point energy; relative to separate molecules; products apart, ions in contact)

C=[N+]=[N-].CS
  N#N.[CH2-][SH+]C   energy change -53 ± 1 kJ/mol   activation energy 115 ± 1 kJ/mol  (substitution at carbon)
  C=N/N=[SH]/C   energy change 88 ± 2 kJ/mol   activation energy 129 ± 2 kJ/mol  (addition)
  CSCN=N   energy change -68 ± 2 kJ/mol   activation energy 129 ± 1 kJ/mol  (addition)
  CS[N+](C)=[N-]   energy change -11 ± 1 kJ/mol   activation energy 134 ± 2 kJ/mol  (addition)
  C=NNSC   energy change -48 ± 1 kJ/mol   activation energy 146 ± 2 kJ/mol  (addition)
  C=NNCS   energy change -70 ± 1 kJ/mol   activation energy 233 ± 1 kJ/mol  (addition)
  C=NN=C.S   energy change -1 ± 1 kJ/mol   activation energy 267 ± 9 kJ/mol

CS.[N-]=[N+]=Cc1ccc(F)cc1
  CSC(N=N)c1ccc(F)cc1   energy change -54 ± 4 kJ/mol   activation energy 117 ± 4 kJ/mol  (addition)
  CS[N+](=[N-])Cc1ccc(F)cc1   energy change 4 ± 4 kJ/mol   activation energy 147 ± 4 kJ/mol  (addition)
  C=N/N=C\c1ccc(F)cc1.S   energy change 2 ± 4 kJ/mol   activation energy 256 ± 9 kJ/mol
  CN(S)/N=C/c1ccc(F)cc1   energy change -35 ± 4 kJ/mol   activation energy 290 ± 4 kJ/mol

CS.[N-]=[N+]=CCN
  C1CN1.CS.N#N   energy change -147 ± 2 kJ/mol   activation energy 109 ± 2 kJ/mol  (loss of nitrogen)
  C/[SH]=N/N=C/CN   energy change 75 ± 2 kJ/mol   activation energy 128 ± 2 kJ/mol  (addition)
  CSN/N=C/CN   energy change -60 ± 2 kJ/mol   activation energy 150 ± 2 kJ/mol  (addition)

CO.[N-]=[N+]=CCF
  CO[N+](=[N-])CCF   energy change 60 ± 2 kJ/mol   activation energy 171 ± 2 kJ/mol  (addition)

C=[N+]=[N-].CN=[N+]=[N-]
  C=N/N=N/C.N#N   energy change -225 ± 2 kJ/mol   activation energy 94 ± 2 kJ/mol  (substitution at carbon)
  C/N=[N+]1/N=NC[N-]1   energy change -25 ± 2 kJ/mol   activation energy 121 ± 2 kJ/mol  ([3+2] cycloaddition)
  C=NC.N#N.N#N   energy change -483 ± 2 kJ/mol   activation energy 139 ± 9 kJ/mol  (loss of nitrogen)
  C=[N+]1N=NN(C)[N-]1   energy change 20 ± 2 kJ/mol   activation energy 139 ± 2 kJ/mol  ([3+2] cycloaddition)
  C/N=[N+]1/C[N-]1.N#N   energy change -85 ± 2 kJ/mol   activation energy 176 ± 2 kJ/mol
  C=NNCN=[N+]=[N-]   energy change -78 ± 2 kJ/mol   activation energy 219 ± 2 kJ/mol  (addition)
  C=[N+]=NC.[N-]=[N+]=[N-]   energy change 116 ± 3 kJ/mol   activation energy 306 ± 2 kJ/mol  (substitution at carbon)
  C=NN(C)N=[N+]=[N-]   energy change 17 ± 2 kJ/mol   activation energy 368 ± 9 kJ/mol

CN=[N+]=[N-].[N-]=[N+]=Cc1ccco1
  CN1N=N[C@@H]2C=C(C=[N+]=[N-])O[C@@H]21   energy change -76 ± 4 kJ/mol   activation energy 99 ± 4 kJ/mol  ([3+2] cycloaddition)
  CN1N=N[C@@H]2OC(C=[N+]=[N-])=C[C@@H]21   energy change -64 ± 4 kJ/mol   activation energy 102 ± 4 kJ/mol  ([3+2] cycloaddition)

CC(C)C=[N+]=[N-].COO
  CO/N=N\C(O)C(C)C   energy change -248 ± 3 kJ/mol   activation energy 84 ± 3 kJ/mol

C#CCC=[N+]=[N-].COO
  C#C/C=C\N=N/OC.O   energy change -194 ± 3 kJ/mol   activation energy 165 ± 9 kJ/mol
  C#CCC=[N+]=[N-].C=O.O   energy change -213 ± 3 kJ/mol   activation energy 220 ± 3 kJ/mol  (loss of water)

C=COC.C=[N+]=[N-]
  COC1CCN=N1   energy change -149 ± 2 kJ/mol   activation energy 75 ± 2 kJ/mol  ([3+2] cycloaddition)
  COC1CN=NC1   energy change -138 ± 2 kJ/mol   activation energy 84 ± 2 kJ/mol  ([3+2] cycloaddition)
  C=NN1CC1OC   energy change -13 ± 2 kJ/mol   activation energy 126 ± 2 kJ/mol  ([2+1] cycloaddition)
  C=C[O+]([CH2-])C.N#N   energy change 108 ± 2 kJ/mol   activation energy 135 ± 2 kJ/mol  (substitution at carbon)
  C#[N+][N-]C(C)OC   energy change 5 ± 2 kJ/mol   activation energy 152 ± 2 kJ/mol  (addition)

CC(=O)NC=[N+]=[N-].CN
  CNN/N=C\NC(C)=O   energy change -35 ± 3 kJ/mol   activation energy 222 ± 3 kJ/mol  (addition)
  CC(=O)N/C=N\N(C)N   energy change -53 ± 3 kJ/mol   activation energy 332 ± 3 kJ/mol

CN.[N-]=[N+]=CB(O)O
  C[NH2+]C=[B-](O)O.N#N   energy change -63 ± 2 kJ/mol   activation energy 139 ± 3 kJ/mol  (substitution at carbon)
  CN[N+](=[N-])CB(O)O   energy change 113 ± 2 kJ/mol   activation energy 251 ± 2 kJ/mol  (addition)
  C=[N+]=[N-].NCB(O)O   energy change 41 ± 2 kJ/mol   activation energy 264 ± 2 kJ/mol
  CN(N)/N=C/B(O)O   energy change 27 ± 2 kJ/mol   activation energy 407 ± 9 kJ/mol

C=P(C)(C)C.[N-]=[N+]=CO
  CP(C)(C)(C)OC=[N+]=[N-]   energy change -116 ± 3 kJ/mol   activation energy -50 ± 3 kJ/mol  (addition)
  C[P+](C)(C)C[N-]/N=C\O   energy change -143 ± 3 kJ/mol   activation energy 2 ± 3 kJ/mol  (addition)
  CP1(C)(C)CN=NC1O   energy change -112 ± 3 kJ/mol   activation energy 27 ± 3 kJ/mol  ([3+2] cycloaddition)
  CP(C)(C)(C)[N-][N+]#CO   energy change -8 ± 3 kJ/mol   activation energy 51 ± 3 kJ/mol  (addition)